[1,3] hydrogen shift, calculated barrier and reaction energy (electronic energies, gas phase; closed-shell steps only; from a machine-learned potential)

(barrier, reaction energy; kcal/mol)
C=CC([O-])(C=C)c1ccc(C(F)(F)F)cc1 → C=[C-]C(O)(C=C)c1ccc(C(F)(F)F)cc1: 38.1 ± 1.1, 24.5 ± 1.1
CCOc1c(C)cnn1O → CCOc1c(C)c[nH][n+]1[O-]: 39.4 ± 0.7, 6.3 ± 0.7
O=C1CC(=O)N(B(O)O)C(=O)N1 → O=C1CC(=O)N(B(O)O)C(O)=N1: 47.4 ± 0.8, 20.9 ± 0.8
CSCC(O)COP(=O)(O)O → CSCC(O)COP(=O)([O-])[OH2+]: 50.1 ± 0.8, 27.9 ± 0.8
O=C1CC(=O)N(C2CC2)C(=O)N1 → O=c1cc(O)n(C2CC2)c(=O)[nH]1: 63.2 ± 0.8, 9.8 ± 0.8
O=C1CC(=O)N(CCl)C(=O)N1 → O=c1cc(O)[nH]c(=O)n1CCl: 65.2 ± 0.8, 8.5 ± 0.8
CCN1C(=O)CC(=O)NC1=O → CCn1c(=O)cc(O)[nH]c1=O: 65.7 ± 0.8, 9.3 ± 0.8
C=C=C(CCl)CBr → C=C/C(=C/Br)CCl: 66.6 ± 0.5, -11.2 ± 0.5
CC(=O)NN1C=CCC1 → C=C(O)NN1C=CCC1: 67.5 ± 0.6, 20.6 ± 0.6
CCOCC(=O)F → CCO/C=C(/O)F: 81.0 ± 0.5, 26.1 ± 0.5